Lowest calculated barriers found (electronic energies, gas phase; reactants and products apart; closed-shell steps only)

**CC1(F)NC=C(Br)C1=O**
- C=C1NC=C(Br)C1=O.F: ΔE 0.54 ± 0.03 eV, barrier 2.24 ± 0.03 eV
- CC1=NC=C(Br)C1=O.F: ΔE 0.81 ± 0.03 eV, barrier 2.35 ± 0.03 eV
- CC1(F)O/C1=C(\Br)C=N: ΔE 1.80 ± 0.03 eV, barrier 2.46 ± 0.03 eV
- C[C@@]1(F)C(=O)[C@@]2(Br)CN12: ΔE 1.74 ± 0.03 eV, barrier 3.42 ± 0.09 eV
- C=C(F)C(=O)C(Br)C=N: ΔE 0.93 ± 0.03 eV, barrier 3.82 ± 0.03 eV
- C[C@@]1(F)N2C=C(Br)[C@@]21O: ΔE 2.58 ± 0.03 eV, barrier 4.49 ± 0.03 eV
- CC1(F)N=CC(Br)=C1O: ΔE 0.37 ± 0.03 eV, barrier 4.68 ± 0.03 eV

---

**C=CBCO.FC(CS)CS**
- OCBCCSCC(F)CS: ΔE -0.98 ± 0.03 eV, barrier 1.85 ± 0.03 eV

---

**C=C=C=C(OCN)C(C)CN**
- C=C=C(CN)C(=O)C(C)CN: ΔE -1.09 ± 0.03 eV, barrier 1.92 ± 0.03 eV
- C=CC1=C(OCN)C1(C)CN: ΔE 0.44 ± 0.03 eV, barrier 3.21 ± 0.03 eV

---

**CCN(CN)CBr**
- C=N.CCNCBr: ΔE 0.91 ± 0.02 eV, barrier 2.79 ± 0.02 eV
- C=C.NCNCBr: ΔE 1.02 ± 0.02 eV, barrier 3.35 ± 0.02 eV
- C/C=N/CBr.CN: ΔE 0.80 ± 0.02 eV, barrier 3.43 ± 0.02 eV
- CC.NC/N=C\Br: ΔE 0.68 ± 0.02 eV, barrier 3.93 ± 0.09 eV

---

**C=C/C(C)=C(\O)CC(C)=O**
- C/C=C(/C)C(=O)CC(C)=O: ΔE -0.27 ± 0.02 eV, barrier 1.17 ± 0.02 eV
- C=CC(=C)C(=C)O.CC=O: ΔE 1.44 ± 0.02 eV, barrier 2.97 ± 0.02 eV

---

**CC[C@@](Cl)(C#CCl)[C@@H](C)N**
- CC=N.CCC(Cl)=C=CCl: ΔE 0.64 ± 0.03 eV, barrier 2.00 ± 0.03 eV
- C/C=C(/C#CCl)C(C)N.Cl: ΔE 0.66 ± 0.03 eV, barrier 2.28 ± 0.03 eV
- C=CN.CCC(Cl)=C=CCl: ΔE 0.77 ± 0.03 eV, barrier 2.33 ± 0.03 eV
- C[C@@H](N)[C@@]12CC[C@H](Cl)[C-]1[Cl+]2: ΔE 1.28 ± 0.03 eV, barrier 3.01 ± 0.09 eV
- C[C@@H](N)[C@@](C)(C#CCl)CCl: ΔE -0.01 ± 0.03 eV, barrier 3.08 ± 0.03 eV
- CC[C@@]12[Cl+][C-]1[C@H](Cl)N[C@@H]2C: ΔE 1.49 ± 0.03 eV, barrier 3.23 ± 0.09 eV